Computed reactions, easiest found (electronic energies, gas phase; reactants and products apart; from a machine-learned potential)

[N-]=[N+]=NC(=O)CO
* OCc1nnno1, barrier 21 ± 1 kcal/mol; ΔE = 16 ± 1 kcal/mol
* N#N.O=C=NCO, barrier 27 ± 1 kcal/mol; ΔE = -55 ± 1 kcal/mol
* N=N/N=C(/O)C=O, barrier 62 ± 1 kcal/mol; ΔE = 19 ± 1 kcal/mol
* O=C=CO.[N-]=[N+]=N, barrier 72 ± 1 kcal/mol; ΔE = 48 ± 1 kcal/mol
* C=O.N#CO.N#N, barrier 75 ± 1 kcal/mol; ΔE = -16 ± 1 kcal/mol

C=C(C)n1ccnn1
* C=C(C)/N=C/C=[N+]=[N-], barrier 32 ± 1 kcal/mol; ΔE = 23 ± 1 kcal/mol
* C=C(C)n1nccn1, barrier 56 ± 1 kcal/mol; ΔE = -5 ± 1 kcal/mol
* CC1=NC=CC1.N#N, barrier 65 ± 2 kcal/mol; ΔE = -40 ± 1 kcal/mol
* C[C@@]12CN3N=C[C@@H]1N32, barrier 85 ± 1 kcal/mol; ΔE = 56 ± 1 kcal/mol

CC(C)(Br)CC(O)O
* Br.CC(C)=CC(O)O, barrier 44 ± 1 kcal/mol; ΔE = 22 ± 1 kcal/mol
* CC(C)(Br)CC=O.O, barrier 47 ± 1 kcal/mol; ΔE = 10 ± 1 kcal/mol
* CC(CBr)CC(O)O, barrier 56 ± 1 kcal/mol; ΔE = 2 ± 1 kcal/mol
* CC(C)C(Br)C(O)O, barrier 63 ± 1 kcal/mol; ΔE = 1 ± 1 kcal/mol
* CC(C)(Br)/C=C/O.O, barrier 71 ± 1 kcal/mol; ΔE = 18 ± 1 kcal/mol
* CC(C)(C)Br.O=CO, barrier 81 ± 1 kcal/mol; ΔE = -1 ± 1 kcal/mol
* CC(C)(Br)CC(=O)O.[H][H], barrier 81 ± 1 kcal/mol; ΔE = 8 ± 1 kcal/mol

C#N.CCC(=O)N=[N+]=[N-]
* CCC(=O)n1cnnn1, barrier 28 ± 1 kcal/mol; ΔE = -22 ± 1 kcal/mol
* CCC(=O)n1ncnn1, barrier 35 ± 1 kcal/mol; ΔE = -21 ± 1 kcal/mol